Addition, calculated (gas phase, no zero-point energy; relative to separate molecules; closed-shell steps only; ±0.6 kcal/mol)

(barrier, reaction energy; kcal/mol)
C=CO.ClCc1ccccc1>>O=CCC1C=CC(CCl)=CC1  45.2  1.1
C=C/C=C\OC.CC(=O)CCl>>CO/C=C\CCCC(=O)CCl  76.9  -19.4
C=CC(=C)C.SCCl>>C=C(C)CCSCCl  52.4  -20.2
C=CC=C.OCCl>>C=CC(C)OCCl  49.6  -16.1
CCO.CS(=O)(=O)CCl>>CC(O)S(C)(=O)(O)CCl  82.9  50.2
C=CO.CC#CCCl>>C=CO/C(=C/C)CCl  53.2  -27.9